Calculated start, saddle point and product (gas phase, no zero-point energy; from a machine-learned potential, ±0.6 kcal/mol)

C/C=N/C(C)=C(\NC)SN → CC/N=C(C)\C(=N\C)SN ([1,5] hydrogen shift)

Start (Å)
C 2.00 3.05 -0.52
C 0.99 2.06 -0.99
N 0.63 1.08 -0.24
C -0.32 0.15 -0.69
C -0.94 0.29 -2.05
C -0.58 -0.86 0.18
N 0.17 -1.06 1.34
C -0.55 -1.15 2.60
S -1.88 -2.02 -0.12
N -1.16 -3.54 0.12
H 1.58 4.06 -0.53
H 2.33 2.81 0.49
H 2.86 3.06 -1.19
H 0.57 2.21 -1.98
H -0.17 0.32 -2.82
H -1.52 1.22 -2.12
H -1.60 -0.54 -2.26
H 0.88 -0.34 1.37
H 0.17 -1.30 3.40
H -1.14 -0.25 2.82
H -1.24 -1.99 2.59
H -0.80 -3.63 1.06
H -0.41 -3.69 -0.53

Saddle point (Å), 37.4 kcal/mol above the start
C 2.14 2.56 0.42
C 1.46 1.34 -0.15
N 0.27 1.57 -0.79
C -0.59 0.60 -1.03
C -1.78 0.96 -1.89
C -0.58 -0.59 -0.24
N 0.51 -0.90 0.47
C 0.39 -1.68 1.69
S -2.18 -1.31 0.06
N -1.94 -2.98 0.05
H 2.52 3.19 -0.38
H 1.43 3.15 1.00
H 2.97 2.27 1.06
H 2.13 0.64 -0.65
H -1.50 1.80 -2.52
H -2.64 1.25 -1.29
H -2.08 0.12 -2.52
H 1.12 0.24 0.59
H 1.21 -1.38 2.35
H -0.56 -1.54 2.21
H 0.53 -2.73 1.47
H -1.40 -3.32 0.83
H -1.56 -3.31 -0.82

Product (Å), 4.5 kcal/mol from the start
C 0.67 2.87 1.16
C 1.35 1.72 0.44
N 0.79 1.58 -0.90
C 0.14 0.53 -1.21
C -0.45 0.37 -2.57
C -0.11 -0.61 -0.26
N 0.62 -1.65 -0.33
C 0.50 -2.71 0.65
S -1.50 -0.26 0.82
N -2.38 -1.68 1.03
H 0.73 3.79 0.57
H -0.38 2.65 1.33
H 1.14 3.05 2.13
H 2.41 1.95 0.31
H -0.24 1.26 -3.16
H -1.53 0.23 -2.50
H -0.03 -0.51 -3.05
H 1.29 0.81 1.03
H 1.46 -3.22 0.71
H 0.24 -2.33 1.64
H -0.25 -3.44 0.34
H -1.90 -2.38 1.58
H -2.71 -2.07 0.16

Bond lengths, start to saddle to product (Å; atoms in order): N7-H18 1.01, 1.29, 2.89; C2-H18 3.36, 1.37, 1.10


C=C(Cl)C(=O)/C(C)=C\C → C=C/C(C)=C(\O)C(=C)Cl ([1,5] hydrogen shift)

Start (Å)
C -2.40 0.06 -1.94
C -1.14 -0.09 -1.52
Cl 0.08 -0.74 -2.56
C -0.72 0.32 -0.13
O -1.33 1.21 0.42
C 0.39 -0.42 0.53
C 0.25 -1.92 0.61
C 1.43 0.24 1.06
C 1.67 1.71 1.04
H -3.11 0.50 -1.25
H -2.71 -0.22 -2.93
H 1.08 -2.34 1.16
H -0.68 -2.18 1.13
H 0.21 -2.38 -0.38
H 2.19 -0.36 1.54
H 1.69 2.11 2.05
H 2.65 1.92 0.60
H 0.91 2.25 0.48

Saddle point (Å), 34.7 kcal/mol above the start
C -2.38 -0.18 -1.68
C -1.06 -0.12 -1.57
Cl -0.02 -0.66 -2.85
C -0.35 0.45 -0.38
O -0.32 1.74 -0.33
C 0.37 -0.37 0.49
C 0.35 -1.87 0.39
C 1.38 0.28 1.21
C 1.41 1.67 1.46
H -2.99 0.19 -0.87
H -2.85 -0.58 -2.56
H 1.37 -2.27 0.41
H -0.19 -2.30 1.23
H -0.13 -2.21 -0.52
H 2.27 -0.31 1.43
H 0.54 2.11 1.95
H 2.35 2.09 1.78
H 0.71 1.99 0.34

Product (Å), 9.0 kcal/mol from the start
C -2.17 -0.65 -1.44
C -0.99 -0.09 -1.74
Cl -0.47 0.03 -3.39
C -0.06 0.46 -0.74
O 0.27 1.75 -1.04
C 0.44 -0.23 0.30
C 0.18 -1.69 0.53
C 1.36 0.40 1.26
C 1.24 1.62 1.81
H -2.49 -0.70 -0.41
H -2.81 -1.05 -2.21
H 1.13 -2.20 0.73
H -0.46 -1.86 1.39
H -0.28 -2.17 -0.33
H 2.20 -0.22 1.56
H 0.39 2.25 1.60
H 1.97 1.98 2.51
H 0.98 2.02 -0.45

Changing bonds at start, saddle and product (Å; atoms numbered as listed): C9-H18 1.09, 1.36, 2.30; O5-H18 2.47, 1.26, 0.96


BCCB(O)CNN → BC(C)B(O)CNN

Start (Å)
B 3.01 0.04 -1.19
C 1.82 0.91 -0.75
C 0.93 -0.34 -1.16
B -0.18 -0.44 -0.06
O 0.07 -1.17 1.05
C -1.54 0.38 -0.20
N -2.64 0.06 0.73
N -2.11 0.11 2.10
H 3.56 -0.65 -0.40
H 3.31 -0.01 -2.34
H 1.73 1.13 0.31
H 1.54 1.77 -1.35
H 1.52 -1.27 -1.16
H 0.56 -0.19 -2.18
H -0.61 -0.97 1.72
H -1.34 1.46 -0.12
H -1.95 0.26 -1.21
H -2.85 -0.92 0.59
H -2.91 -0.08 2.70
H -1.90 1.09 2.26

Saddle point (Å), 20.6 kcal/mol above the start
B 2.53 -0.41 -1.18
C 1.92 1.27 -0.90
C 0.85 0.41 -1.15
B -0.13 -0.02 -0.00
O 0.36 -0.60 1.11
C -1.68 0.32 -0.15
N -2.63 -0.40 0.72
N -2.16 -0.30 2.11
H 3.10 -0.59 -0.15
H 3.09 -0.31 -2.23
H 2.14 1.55 0.11
H 2.34 1.87 -1.69
H 1.69 -1.29 -1.26
H 0.51 0.34 -2.18
H -0.37 -0.67 1.76
H -1.82 1.40 0.03
H -2.02 0.17 -1.17
H -2.52 -1.39 0.50
H -2.81 -0.86 2.65
H -2.37 0.66 2.38

Product (Å), -2.0 kcal/mol from the start
B 1.76 -0.84 -1.51
C 2.45 0.75 -0.51
C 1.01 0.43 -1.04
B -0.07 0.22 0.06
O 0.31 -0.07 1.32
C -1.62 0.30 -0.31
N -2.57 -0.46 0.54
N -2.35 -0.05 1.93
H 3.20 -0.02 -0.79
H 2.25 -0.88 -2.59
H 2.46 0.78 0.57
H 2.83 1.67 -0.96
H 1.86 -1.78 -0.77
H 0.73 1.09 -1.85
H -0.48 -0.14 1.88
H -1.95 1.35 -0.31
H -1.79 -0.04 -1.34
H -2.25 -1.42 0.52
H -2.99 -0.63 2.48
H -2.76 0.88 1.99

Changing bonds at start, saddle and product (Å; atoms numbered as listed): B1-C2 1.54, 1.81, 2.01; B1-H9 1.19, 1.19, 1.81; C3-H13 1.11, 1.90, 2.38; B1-C3 2.11, 1.87, 1.55; B1-H13 1.99, 1.22, 1.19; C2-H9 2.37, 2.33, 1.12